Isomers, calculated energies in kcal/mol (gas phase, electronic energies; best shapes found)

CC1(C(=S)C#N)CNSN1 < C[C@@]12NSN[C@@H]1[C@H]2C#[N+][S-] < C[C@@]12NSN[C@@H]1C2=C=NS < SN=C=C1CC12CNSN2 < CC1(C#CN=S)CNSN1 < CC1(C#CN=[SH+])CNS[N-]1
0, 32 ± 2, 52 ± 2, 54 ± 2, 60 ± 2, 70 ± 2

COC1=NCCC12CCCC2 < C=C/N=C(/OC)C1CCCC1 < CCCCC1=C(OC)N=CC1 < COC1=[NH+][CH-]CC12CCCC2
0, 18 ± 1, 21 ± 1, 52 ± 1

CCC1=CC(=O)C1 < CC/C=C/C=C=O < CC[C@H]1[C@H]2C(=O)[C@@H]12 < CC[C@@H]1C2=C(O)[C@@H]21
0, 1 ± 1, 25 ± 1, 62 ± 1

C[C@@]1(CN)C[C@@](N)(Br)CCO1 < C/C(=C/N)CC(N)(Br)CCO < C/C(=C/C(N)(Br)CCO)CN
0, 13 ± 1, 16 ± 1